Calculated reactions, lowest barriers found (gas phase, no zero-point energy; products apart; closed-shell steps only)

reactant: N#CC1SCS1
product: N#C[CH-][S+]1CS1
barrier: 179 ± 9 kJ/mol
reaction energy: +103 ± 2 kJ/mol

reactant: N#CC1SCS1
product: N#C/C=[S+]/C[S-]
barrier: 179 ± 9 kJ/mol
reaction energy: +150 ± 9 kJ/mol

reactant: N#CC1SCS1
product: C1=CSCSN=1
barrier: 201 ± 9 kJ/mol
reaction energy: +143 ± 2 kJ/mol

reactant: N#CC1SCS1
product: C1=NC12SCS2
barrier: 320 ± 2 kJ/mol
reaction energy: +146 ± 2 kJ/mol

* * *

reactant: N=CCN(O)CN
product: NC1CN(O)CN1
barrier: 210 ± 2 kJ/mol
reaction energy: -44 ± 2 kJ/mol

reactant: N=CCN(O)CN
product: N=C/C=N/CN.O
barrier: 250 ± 2 kJ/mol
reaction energy: -102 ± 2 kJ/mol

reactant: N=CCN(O)CN
product: N=CC/N=C/N.O
barrier: 257 ± 2 kJ/mol
reaction energy: -137 ± 2 kJ/mol

reactant: N=CCN(O)CN
product: NCN1CC(N)O1
barrier: 263 ± 2 kJ/mol
reaction energy: +18 ± 2 kJ/mol

reactant: N=CCN(O)CN
product: N=CCN(N)CO
barrier: 368 ± 3 kJ/mol
reaction energy: -39 ± 2 kJ/mol

* * *

reactant: C=CC(P)(CC)B(N)N
product: CC[C@]1(B(N)N)P[C@@H]1C
barrier: 232 ± 3 kJ/mol
reaction energy: -34 ± 3 kJ/mol

reactant: C=CC(P)(CC)B(N)N
product: CC[C@]1(B(N)N)P[C@H]1C
barrier: 247 ± 9 kJ/mol
reaction energy: -38 ± 3 kJ/mol

reactant: C=CC(P)(CC)B(N)N
product: C=CC(=P)B(N)N.CC
barrier: 358 ± 3 kJ/mol
reaction energy: +57 ± 3 kJ/mol

reactant: C=CC(P)(CC)B(N)N
product: CCC1(P)CCNB1N
barrier: 368 ± 3 kJ/mol
reaction energy: -42 ± 3 kJ/mol

* * *

reactant: Cn1[c-][n+](C)cc1C(F)(F)F
product: Cc1nc(C(F)(F)F)cn1C
barrier: 242 ± 3 kJ/mol
reaction energy: -151 ± 3 kJ/mol

reactant: Cn1[c-][n+](C)cc1C(F)(F)F
product: CN1[C]C(C(F)(F)F)N(C)[C]1
barrier: 292 ± 3 kJ/mol
reaction energy: +202 ± 3 kJ/mol

reactant: Cn1[c-][n+](C)cc1C(F)(F)F
product: C/N=C1\C(C(F)(F)F)=CN1C
barrier: 322 ± 4 kJ/mol
reaction energy: +88 ± 3 kJ/mol

reactant: Cn1[c-][n+](C)cc1C(F)(F)F
product: [C-]#[N+]C(C)/C(=N/C)C(F)(F)F
barrier: 342 ± 3 kJ/mol
reaction energy: +55 ± 3 kJ/mol

reactant: Cn1[c-][n+](C)cc1C(F)(F)F
product: [C-]#[N+]C(C)(/C=N/C)C(F)(F)F
barrier: 343 ± 3 kJ/mol
reaction energy: +37 ± 3 kJ/mol

reactant: Cn1[c-][n+](C)cc1C(F)(F)F
product: CN1[C][NH+](C)[C-]=C1C(F)(F)F
barrier: 382 ± 3 kJ/mol
reaction energy: +301 ± 3 kJ/mol